[4+2] cycloaddition: 6 computed examples (gas phase, no zero-point energy; relative to separate molecules)

(barrier, reaction energy; kcal/mol)
C=CC=C.c1ccncc1 → C=CC1CC2C=CN1C=C2: 43.6 ± 0.7, +18.5 ± 0.7
C=C/C=C\F.C=P → FC1C=CCCP1: 10.9 ± 0.5, -43.5 ± 0.5
C=C/C=C/C.C=CC=C → C=C[C@@H]1CC=C[C@H](C)C1: 22.0 ± 0.4, -38.9 ± 0.4
C=C(C)N.C=CC(=C)OC → COC1=CCC(C)(N)CC1: 30.4 ± 0.7, -35.4 ± 0.7
C/C=C/C(N)=O.C=CC=C → C/C=C/C1(N)CC=CCO1: 43.2 ± 0.7, -5.3 ± 0.7
C=C/C=C/OC.C=CC=C → C=C[C@@H]1CC=CC[C@H]1OC: 28.0 ± 0.4, -36.2 ± 0.4